Calculated reactions (electronic energies, gas phase; relative to separate molecules; closed-shell steps only; ±0.7 kcal/mol)

reaction, barrier (kcal/mol)
N#CC(Cl)=C=O.NC1=CC1(O)Br>>N#C/C(Cl)=C(/[O-])C(=[NH2+])/C=C(/O)Br,22.9
N#CC(Cl)=C=O.NC1=CC1(O)Br>>N#C/C(Cl)=C(\O)NC1=CC1(O)Br,23.9
C=C[C@@H](C)C(=C)[C@H](C)C(C)C>>C=C1[C@H](C)CCC(C)(C)[C@H]1C,98.9
CC(=O)N/C=C\P>>CC1(O)NC=CP1,41.4
CC(=O)N/C=C\P>>C/C(O)=N\C=C/P,45.9
CC(=O)N/C=C\P>>C=C(O)N/C=C\P,69.3
CC(=O)N/C=C\P>>CC=O.N=CC=P,72.4
CC(=O)N/C=C\P>>C=C=O.N=CCP,83.0
CC(=O)N/C=C\P>>C[C@@H]1N[C@@H](C=P)O1,84.7
CC(=O)N/C=C\P>>C.O=C=N/C=C\P,88.9
CC/C=C/CCC(C)(N)O>>CC/C=C/CCC(C)=O.N,41.0
CC/C=C/CCC(C)(N)O>>CC/C=C/CCC(C)=N.O,52.6
CC/C=C/CCC(C)(N)O>>CCC[C@@H]1CC[C@](C)(O)N1,62.5
CC/C=C/CCC(C)(N)O>>C.CC/C=C/CCC(N)=O,77.6
C=C1NC=NC(C)(N)C1=O>>C=C(NC=N)C(=O)C(C)=N,60.4
C=C1NC=NC(C)(N)C1=O>>C.C=C1N=CN=C(N)C1=O,67.9
C=C1NC=NC(C)(N)C1=O>>C=C1N[C]NC(C)(N)C1=O,71.8
C=C1NC=NC(C)(N)C1=O>>C=C1N=CN2[C@@](C)(N)[C@]12O,78.7
C=C1NC=NC(C)(N)C1=O>>C=C([C]O)N/C=N\C(C)=N,79.4
C=C1NC=NC(C)(N)C1=O>>C/C(N)=N\C=N.C=C=C=O,82.0
C=C1NC=NC(C)(N)C1=O>>C=C(C=O)/N=C\N=C(/C)N,95.8
CCC(=O)C#CN(CBr)OC>>C=O.CCC(=O)C=C=NCBr,25.6
CCC(=O)C#CN(CBr)OC>>C=C.CON(C=C=C=O)CBr,49.0